Calculated barriers (gas phase, no zero-point energy; relative to separate molecules; closed-shell steps only)

From CCN1[C@H](C)OB(C)[C@H]1O

| product | barrier (kcal/mol) |
|---|---|
| CCNC(C)OB(C)C=O | 40.7 ± 0.7 |
| CCN1COB(C)OC1C | 80.6 ± 0.7 |


From C=C1C[C@H](C)[C@@H](NN)[C@H]1C

| product | barrier (kcal/mol) |
|---|---|
| C=C1C[C@H](C)C(=N)[C@H]1C.N | 73.4 ± 0.7 |


From BOCNO.CCC(=N)CS

| product | barrier (kcal/mol) |
|---|---|
| BOCN(O)C(N)(CC)CS | 50.3 ± 0.8 |


From CC(=C=C=O)C(Cl)CF

| product | barrier (kcal/mol) |
|---|---|
| CC(=C=C=O)/C=C/F.Cl | 61.5 ± 0.6 |
| C=C(Cl)C(C)=C=C=O.F | 62.2 ± 0.6 |
| CC#CC=O.F/C=C/Cl | 63.5 ± 0.7 |
| O=C=C1C[C@H]1[C@H](Cl)CF | 65.0 ± 2.1 |
| C=C(C#CO)C(Cl)CF | 78.0 ± 0.6 |


From CSN1CCN=N1

| product | barrier (kcal/mol) |
|---|---|
| C=C.CSN=[N+]=[N-] | 44.7 ± 0.5 |
| C1CNN=N1.C=S | 51.3 ± 0.5 |
| C1=NN=NC1.CS | 57.0 ± 0.5 |
| C/C=N\N=N\SC | 81.5 ± 0.5 |


From C[C@@]12C[C@@]1(C)C2

| product | barrier (kcal/mol) |
|---|---|
| C=C(C)C(=C)C | 44.2 ± 0.2 |
| CCC1=C(C)C1 | 91.9 ± 0.3 |
| C=CCC(=C)C | 93.9 ± 0.3 |